Calculated relative energies of isomers, kcal/mol (gas phase, no zero-point energy; best shapes found; ±0.6 kcal/mol)

C[C@H]1[C@@H](C=O)[C@]1(C)O  0
CC[C@@H]1O[C@@H]1C(C)=O  1
C[C@H]1[C@@H]2O[C@@H]2[C@]1(C)O  22

---

Br[C@H]1[C@@H]2CS[C@H]1SC2  0
CC1CS/C(=C/Br)S1  10
BrC=C1SCCCS1  14
C=CCSC(=S)CBr  25
C=CCS/C(S)=C/Br  33

---

C=CC#CC/C=C/C  0
C=C=C=C1CC1CC  25
C[C@H]1CC=C=C2C[C@@H]21  29

---

C=CC1=C(N)C(F)[SiH2]C1  0
C/C=C1/C[SiH2]C(F)C1=N  5
C/C=C1\C[Si@H]2[C@H](F)[C@@]12N  38
C=C[C@]12C[Si@H]1[C@@H](F)[C@@H]2N  42

---

COC(=S)CN  0
CO[C@H]1S[C@H]1N  10
CO/C(S)=C\N  11
CO/C=C(\N)S  12
COC(S)C=N  12

---

C[C@H]1C[C@H](F)CC1=S  0
CC1=C(S)CC(F)C1  0
C[C@]12C[C@@H](F)C[C@H]1S2  1
CC1=C[C@@H](F)C[C@H]1S  2
C[C@@]1(S)C=C[C@H](F)C1  5
C=C1C[C@@H](F)C[C@H]1S  8